Calculated reaction path (gas phase, no zero-point energy; from a machine-learned potential, ±0.6 kcal/mol)

CC(=[OH+])c1ccncc1 → CC(=O)c1cc[nH+]cc1 (hydrogen shift)

Reactant (Å):
C 1.02 -0.51 0.90
C 0.64 -0.76 2.30
O 2.23 -0.83 0.62
C 0.14 0.02 -0.11
C 0.43 -0.16 -1.48
C -0.44 0.39 -2.41
N -1.52 1.11 -2.07
C -1.79 1.28 -0.78
C -1.00 0.75 0.24
H 0.23 -1.78 2.32
H -0.13 -0.09 2.64
H 1.51 -0.73 2.94
H 2.46 -0.65 -0.31
H 1.26 -0.76 -1.83
H -0.27 0.26 -3.47
H -2.66 1.86 -0.54
H -1.26 0.93 1.27

Transition state (Å), 81.9 kcal/mol above it:
C 0.74 -0.39 0.81
C 1.28 -1.17 1.93
O 1.36 0.51 0.22
C -0.61 -0.49 0.13
C -0.47 -0.90 -1.22
C -0.31 0.15 -2.09
N -0.30 1.45 -1.62
C -1.16 1.67 -0.57
C -1.36 0.69 0.38
H 1.27 -2.22 1.66
H 0.59 -1.06 2.78
H 2.28 -0.84 2.20
H 0.71 1.16 -0.78
H -0.13 -1.89 -1.49
H 0.09 0.00 -3.08
H -1.41 2.70 -0.36
H -1.72 0.95 1.36

Product (Å), at -26.9 kcal/mol:
C 0.90 -1.07 1.19
C 0.18 -1.10 2.50
O 1.91 -1.70 0.95
C 0.34 -0.20 0.07
C 1.01 -0.22 -1.16
C 0.54 0.54 -2.20
N -0.56 1.29 -2.01
C -1.24 1.34 -0.85
C -0.79 0.59 0.22
H -0.85 -1.43 2.36
H 0.16 -0.11 2.94
H 0.69 -1.79 3.16
H -0.90 1.85 -2.79
H 1.89 -0.83 -1.28
H 0.99 0.58 -3.18
H -2.10 1.98 -0.82
H -1.34 0.63 1.15

Bond lengths, start to saddle to product (Å; atoms in order): O3–H13 0.97, 1.36, 5.87; N7–H13 4.69, 1.34, 1.01